Calculated barriers (gas phase, electronic energies; relative to separate molecules; ±3 kJ/mol)

reaction, barrier (kJ/mol)
CC(C)CC(=S)C(=O)O>>CC(C)CC1(S)OC1=O  139
CC(C)CC(=S)C(=O)O>>C=C(S)C(=O)O.C=CC  197
CC(C)CC(=S)C(=O)O>>CC1CSC(=C(O)O)C1  326
CC(C)CC(=S)C(=O)O>>C=C(C)C.OC(O)=C=S  341
CC(C)CC(=S)C(=O)O>>CC1CC(=O)C(=S)C1.O  354
C#C/C(S)=C\N.C=C(C)C=C=N>>CC1=CC(=N)C(/C(S)=C\N)=CC1  96
C#C/C(S)=C\N.C=C(C)C=C=N>>C=C(C)C(C#N)/C=C/C(S)=C\N  102
C/C=C\Cl.CNSC(=O)O>>CNSC(=O)OC(C)CCl  158
C/C=C\Cl.CNSC(=O)O>>CC(CCl)N(C)SC(=O)O  230
C/C=C\Cl.CNSC(=O)O>>CCC(Cl)N(C)SC(=O)O  267